Ring opening: 6 computed examples (electronic energies, gas phase; machine-learned potential)

(barrier, reaction energy; kJ/mol)
F[C@H]1N[C@@H]1/C=C\Cl | F/C=[NH+]/[CH-]/C=C\Cl | 151 ± 2 | 85 ± 2
C1=NCC2CC2=C1 | C=N/C=C\C1=CC1 | 167 ± 2 | 89 ± 2
CCC(O)=C=C1CS1 | C=[S+][C-]=C=C(O)CC | 183 ± 9 | 149 ± 2
CSCC1(C)N=C=CN1 | CSC/C(C)=[NH+]/[CH-]C#N | 81 ± 9 | -144 ± 3
NNC1=CC(=O)C1N | N/C=C(/C=C=O)NN | 104 ± 2 | 40 ± 2
OC1=C(F)CON1 | C=C(F)/C(O)=[NH+]\[O-] | 115 ± 2 | -24 ± 2